Computed reactions, easiest found (gas phase, no zero-point energy; reactants and products apart; closed-shell steps only; machine-learned potential)

CC(=O)/C(C)=C(\C)SCS
- C=C(SCS)/C(C)=C(/C)O: barrier 124 ± 3 kJ/mol, energy change +33 ± 3 kJ/mol  ([1,5] hydrogen shift)
- C=S.CC(=O)C(C)C(C)=S: barrier 148 ± 3 kJ/mol, energy change +92 ± 3 kJ/mol
- C=S.CC(=O)/C(C)=C(\C)S: barrier 195 ± 3 kJ/mol, energy change +99 ± 3 kJ/mol
- CC1=C(C)C(SCS)CO1: barrier 294 ± 9 kJ/mol, energy change -1 ± 3 kJ/mol
- C.C=C(SCS)C(C)=C=O: barrier 335 ± 3 kJ/mol, energy change +102 ± 3 kJ/mol  (loss of methane)

CC1(F)CN1O
- C=NC(C)(O)F: barrier 222 ± 2 kJ/mol, energy change -219 ± 2 kJ/mol
- CC(C)(F)N=O: barrier 227 ± 9 kJ/mol, energy change -46 ± 2 kJ/mol
- C=C(F)CNO: barrier 261 ± 2 kJ/mol, energy change -22 ± 2 kJ/mol
- CC1(F)C=N1.O: barrier 275 ± 2 kJ/mol, energy change -60 ± 2 kJ/mol  (loss of water)
- C=C1CN1O.F: barrier 299 ± 2 kJ/mol, energy change +117 ± 2 kJ/mol  (loss of hydrogen fluoride)
- CC1=CN1O.F: barrier 339 ± 2 kJ/mol, energy change +164 ± 2 kJ/mol  (loss of hydrogen fluoride)

C=C(CCl)OC.CCC1CNO1
- CCC1(C)CNO1.CO[C]CCl: barrier 381 ± 4 kJ/mol, energy change +208 ± 4 kJ/mol
- CO[C@@H](CCl)C[C@@H](C)[C@H]1CNO1: barrier 405 ± 4 kJ/mol, energy change -80 ± 4 kJ/mol  (addition)

CN(C)C(O)=S.CSSCS
- CSSCSSC(O)N(C)C: barrier 286 ± 3 kJ/mol, energy change +7 ± 3 kJ/mol  (addition)

C=C(OC)[SiH2]Cl
- CO/C(C)=[SiH]\Cl: barrier 285 ± 2 kJ/mol, energy change +115 ± 2 kJ/mol  ([1,3] hydrogen shift)
- C=C=[SiH]Cl.CO: barrier 326 ± 2 kJ/mol, energy change +216 ± 2 kJ/mol  (loss of methanol)
- CO[C@@H]1C[Si@@H]1Cl: barrier 332 ± 2 kJ/mol, energy change +79 ± 2 kJ/mol
- COC(=[SiH2])CCl: barrier 362 ± 2 kJ/mol, energy change +261 ± 2 kJ/mol  ([1,3] shift of a group)
- COC1=C[SiH]1Cl.[H][H]: barrier 375 ± 2 kJ/mol, energy change +188 ± 2 kJ/mol  (loss of hydrogen)

COC(O)OC=N
- COC=O.NC=O: barrier 49 ± 2 kJ/mol, energy change -54 ± 2 kJ/mol
- CO.N=COC=O: barrier 185 ± 2 kJ/mol, energy change +42 ± 2 kJ/mol  (loss of methanol)
- COC=N.O=CO: barrier 229 ± 2 kJ/mol, energy change -7 ± 2 kJ/mol  (loss of formic acid)
- N[C@@H]1CO[C@@H](O)O1: barrier 410 ± 2 kJ/mol, energy change -39 ± 2 kJ/mol

BC(O)C(=O)OCF
- [O+]#CC(O)[BH2-]OCF: barrier 87 ± 2 kJ/mol, energy change +43 ± 2 kJ/mol  ([1,3] shift of a group)
- BC(O)C(=O)F.C=O: barrier 231 ± 2 kJ/mol, energy change +83 ± 2 kJ/mol  (loss of formaldehyde)
- B[C@@H]1O[C@]1(O)OCF: barrier 259 ± 2 kJ/mol, energy change +114 ± 2 kJ/mol

C=C(F)C=N.C[C@@]12C=C1[C@@H]2F
- C=C(F)[CH-]/[NH+]=C1\C=C(C)C1F: barrier 87 ± 3 kJ/mol, energy change -170 ± 3 kJ/mol
- C=C(F)C(=N)[C@@H]1C=C(C)[C@H]1F: barrier 174 ± 3 kJ/mol, energy change -303 ± 3 kJ/mol
- C[C@]12[C@@H](F)[C@@]13[C@@H]2C[C@@]3(F)C=N: barrier 180 ± 3 kJ/mol, energy change -158 ± 3 kJ/mol  ([2+2] cycloaddition)

C=CC(F)(CC)OSCO
- C=C/C(=C/C)OSCO.F: barrier 181 ± 3 kJ/mol, energy change +70 ± 3 kJ/mol  (loss of hydrogen fluoride)
- C=C=C(CC)OSCO.F: barrier 209 ± 3 kJ/mol, energy change +143 ± 3 kJ/mol  (loss of hydrogen fluoride)
- C=CC(F)(CC)OS.C=O: barrier 230 ± 3 kJ/mol, energy change +96 ± 3 kJ/mol  (loss of formaldehyde)
- C=CC(O)(F)CC.OC=S: barrier 233 ± 3 kJ/mol, energy change -39 ± 3 kJ/mol
- CCC1(F)CCOCSO1: barrier 249 ± 3 kJ/mol, energy change -44 ± 3 kJ/mol
- C/C=C(/F)OSCO.C=C: barrier 278 ± 3 kJ/mol, energy change +137 ± 3 kJ/mol  (loss of ethylene)

CC1CNN(F)SO1
- CC1CNN=S(F)O1: barrier 41 ± 2 kJ/mol, energy change -109 ± 2 kJ/mol  ([1,2] shift of a group)
- CC(CF)OSN=N: barrier 313 ± 3 kJ/mol, energy change -117 ± 2 kJ/mol

C=CC(=O)N(OC)C(O)CC
- C=C/C(O)=N/OC.CCC=O: barrier 166 ± 3 kJ/mol, energy change +56 ± 3 kJ/mol
- C=C/C(O)=N\C(O)CC.C=O: barrier 212 ± 3 kJ/mol, energy change -52 ± 3 kJ/mol  (loss of formaldehyde)
- CC[C@@H](O)N1C(=O)[C@@H]1COC: barrier 239 ± 9 kJ/mol, energy change -15 ± 3 kJ/mol
- CC[C@@H]1O[C@@H](C)C(=O)N1OC: barrier 265 ± 3 kJ/mol, energy change -41 ± 3 kJ/mol

C=NC(=C)SCC
- CCSC1=NCC1: barrier 143 ± 2 kJ/mol, energy change -10 ± 2 kJ/mol  (ring closure (ring of 4))
- C=C.C=NC(C)=S: barrier 186 ± 2 kJ/mol, energy change +74 ± 2 kJ/mol  (loss of ethylene)
- C=C([N-]C)/[S+]=C/C: barrier 219 ± 9 kJ/mol, energy change +203 ± 9 kJ/mol  ([1,5] hydrogen shift)
- C=NC(=S)CCC: barrier 308 ± 9 kJ/mol, energy change -35 ± 2 kJ/mol  ([1,3] shift of a group)
- C=C1NCCCS1: barrier 376 ± 2 kJ/mol, energy change -69 ± 2 kJ/mol